Loss of acetaldehyde: 6 computed examples (gas phase, electronic energies; products apart; closed-shell steps only; ±0.6 kcal/mol)

(reaction energy, barrier; kcal/mol)
C/C=C(\CN)OC(C)O>>CC=O.CCC(=O)CN  +0.5  33.9
CC(=O)CCC(CN)CN>>C=CC(CN)CN.CC=O  +31.0  83.0
CC(=O)N/C=C\CF>>CC=O.N=C/C=C\F  +38.0  84.6
CC(=O)CC(CN)CCC#N>>C=C(CN)CCC#N.CC=O  +29.6  81.5
CC(=O)CCCCN>>C=CCCN.CC=O  +29.7  79.6
C/C=C(\CN)OC(C)O>>C/C=C(/O)CN.CC=O  +11.2  48.7